Calculated reaction energies (gas phase, no zero-point energy; products apart; closed-shell steps only; machine-learned potential, ±1.8 kJ/mol)

OC(F)Cl
- Cl.O=CF: reaction energy +7 kJ/mol
- F.O=CCl: reaction energy +22 kJ/mol
- O=C(F)Cl.[H][H]: reaction energy +83 kJ/mol

CC(C)(C)C(F)Cl
- CC(F)C(C)(C)Cl: reaction energy -11 kJ/mol
- C=C(C)C.FCCl: reaction energy +119 kJ/mol
- CC(C)=CCl.CF: reaction energy +117 kJ/mol

NCC(F)Cl
- NC(F)CCl: reaction energy -28 kJ/mol
- Cl.FC1CN1: reaction energy +128 kJ/mol
- Cl.N/C=C/F: reaction energy +87 kJ/mol
- Cl.N/C=C\F: reaction energy +73 kJ/mol
- Cl.N=CCF: reaction energy +70 kJ/mol
- NC(Cl)CF: reaction energy -8 kJ/mol
- [NH3+]C[C-](F)Cl: reaction energy +271 kJ/mol
- F.N/C=C\Cl: reaction energy +38 kJ/mol
- F.N/C=C/Cl: reaction energy +54 kJ/mol
- ClC1CN1.F: reaction energy +114 kJ/mol

CS(=O)C(F)Cl
- C[S+](O)[C-](F)Cl: reaction energy +131 kJ/mol
- [CH2-][S+](O)C(F)Cl: reaction energy +124 kJ/mol
- CSCl.O=CF: reaction energy -71 kJ/mol
- C[S+]([CH-]F)OCl: reaction energy +279 kJ/mol
- CF.O=S=CCl: reaction energy +62 kJ/mol

C=CCC(F)Cl
- C=C/C=C\F.Cl: reaction energy +68 kJ/mol
- C=C/C=C/F.Cl: reaction energy +70 kJ/mol
- C=C/C=C\Cl.F: reaction energy +45 kJ/mol
- C=C/C=C/Cl.F: reaction energy +46 kJ/mol
- F[C@H]1C[C@H]1CCl: reaction energy +42 kJ/mol
- F[C@@H]1C[C@@H](Cl)C1: reaction energy +9 kJ/mol
- C=CC(F)CCl: reaction energy +7 kJ/mol
- C=CC(Cl)CF: reaction energy +10 kJ/mol
- FC[C@H]1C[C@@H]1Cl: reaction energy +40 kJ/mol

CP(C)C(F)Cl
- CP(C)(F)=CCl: reaction energy -31 kJ/mol
- CC(F)P(C)Cl: reaction energy -76 kJ/mol
- CP1CC1F.Cl: reaction energy +89 kJ/mol
- C=PC.FCCl: reaction energy +124 kJ/mol

OCCC(F)Cl
- Cl.OC/C=C/F: reaction energy +90 kJ/mol
- C=CCl.C=O.F: reaction energy +150 kJ/mol
- Cl.OC/C=C\F: reaction energy +90 kJ/mol
- F.OC/C=C/Cl: reaction energy +68 kJ/mol
- F.OC/C=C\Cl: reaction energy +69 kJ/mol
- C=CC(F)Cl.O: reaction energy +61 kJ/mol
- OCC(Cl)CF: reaction energy +4 kJ/mol
- OCC(F)CCl: reaction energy +3 kJ/mol
- O=CCC(F)Cl.[H][H]: reaction energy +113 kJ/mol
- C=O.CC(F)Cl: reaction energy +77 kJ/mol

CC(=O)OC(F)Cl
- CC(=O)Cl.O=CF: reaction energy +25 kJ/mol
- CC(=O)F.O=CCl: reaction energy +26 kJ/mol
- C=C=O.OC(F)Cl: reaction energy +136 kJ/mol
- C=C(O)OC(F)Cl: reaction energy +107 kJ/mol